Calculated reactions, lowest barriers found (gas phase, no zero-point energy; relative to separate molecules; machine-learned potential, ±0.9 kcal/mol)

C=CN(C)C.Oc1ccccc1
  CN(C)CCC1C=CC=CC1=O   barrier 43.7 kcal/mol; ΔE = +0.7 kcal/mol
  C=C([C@H]1C=C[C@H](O)C=C1)N(C)C   barrier 71.0 kcal/mol; ΔE = +15.8 kcal/mol